Reactions found by calculation (gas phase, no zero-point energy; products apart; closed-shell steps only)

BrN1[CH2:1][CH2:2]1 → Br[N+](=[CH2:1])[CH2-:2] (ring opening): broken C1–C2; Ea = 44.5 ± 0.3 kcal/mol   energy change 15.8 ± 0.3 kcal/mol

C1[CH2:1][N:2]1[Br:3] → C1[CH:1]=[N:2]1.[BrH:3] (loss of hydrogen bromide): broken C1–H4, N2–Br3; formed Br3–H4; Ea = 69.4 ± 0.3 kcal/mol   energy change 7.6 ± 0.4 kcal/mol


c1cc([CH:2]2C[N:1]2[NH2:3])[cH:4]cn1 → C1=C/C(=[CH:2]/C[N:1]=[NH:3])[CH2:4]C=N1 (rearrangement): broken N1–C2, N3–H5; formed C4–H5; Ea = 36.4 ± 0.7 kcal/mol   energy change 14.9 ± 0.7 kcal/mol

c1cc([CH:1]2CN2[NH2:2])ccn1 → C1=CC(=[C:1]2CN2[NH3+:2])C=C[N-]1 ([1,3] hydrogen shift): broken C1–H3; formed N2–H3; Ea = 63.2 ± 0.7 kcal/mol   energy change 60.7 ± 0.7 kcal/mol

c1cc([CH:2]2C[N:1]2[NH2:3])[cH:4]cn1 → C1=C/C(=[CH:2]\C[N:1]=[NH:3])[CH2:4]C=N1 (rearrangement): broken N1–C2, N3–H5; formed C4–H5; Ea = 69.4 ± 0.7 kcal/mol   energy change 15.7 ± 0.7 kcal/mol

c1cc(C2[CH2:1][N:2]2[NH2:3])ccn1 → c1cc(C([CH3:1])[N:2]=[NH:3])ccn1 (rearrangement): broken C1–N2, N3–H4; formed C1–H4; Ea = 73.3 ± 2.1 kcal/mol   energy change -16.1 ± 0.7 kcal/mol


CS(=O)([N:2]1C[CH2:1]1)=[O:3] → CS1(=O)=[N:2]C[CH2:1][O:3]1 ([1,3] shift of a group): broken C1–N2; formed C1–O3; Ea = 52.6 ± 0.5 kcal/mol   energy change 9.2 ± 0.5 kcal/mol

O=S(N1CC1)([CH3:1])=[O:2] → O=S(N1CC1)(=[CH2:1])[OH:2] ([1,3] hydrogen shift): broken C1–H3; formed O2–H3; Ea = 66.3 ± 0.5 kcal/mol   energy change 48.1 ± 0.5 kcal/mol

C[S:2](=O)(N1C[CH2:1]1)=[O:3] → C[S:2]1(=O)([OH:3])N2C[CH:1]21 (rearrangement): broken C1–H4; formed C1–S2, O3–H4; Ea = 85.6 ± 0.5 kcal/mol   energy change 65.7 ± 0.6 kcal/mol


CC([CH:2]1C[N:1]1[SH:3])=[O:4] → C/C(=[CH:2]/C[N:1]=[S:3])[OH:4] (rearrangement): broken N1–C2, S3–H5; formed O4–H5; Ea = 21.3 ± 0.5 kcal/mol   energy change 5.2 ± 2.1 kcal/mol

CC([CH:1]1CN1S)=[O:2] → C/C(=[C:1]1/CN1S)[OH:2] ([1,3] hydrogen shift): broken C1–H3; formed O2–H3; Ea = 69.1 ± 0.5 kcal/mol   energy change 20.7 ± 0.5 kcal/mol

SN1CC1C([CH3:1])=[O:2] → SN1CC1C(=[CH2:1])[OH:2] ([1,3] hydrogen shift): broken C1–H3; formed O2–H3; Ea = 69.4 ± 0.5 kcal/mol   energy change 9.2 ± 0.5 kcal/mol


CS(=O)(=O)C1[CH2:1][N:2]1[C:3](=O)[O:4]C → CS(=O)(=O)C([CH2:1][O:4]C)[N:2]=[C:3]=O (rearrangement): broken C1–N2, C3–O4; formed C1–O4; Ea = 64.4 ± 0.8 kcal/mol   energy change -8.2 ± 0.8 kcal/mol

COC(=O)N1C[CH:1]1S(C)(=O)=[O:2] → COC(=O)N1C[C:1]1=S(C)(=O)[OH:2] ([1,3] hydrogen shift): broken C1–H3; formed O2–H3; Ea = 64.6 ± 0.8 kcal/mol   energy change 53.7 ± 0.8 kcal/mol

COC(=O)N1CC1S(=O)([CH3:1])=[O:2] → COC(=O)N1CC1S(=O)(=[CH2:1])[OH:2] ([1,3] hydrogen shift): broken C1–H3; formed O2–H3; Ea = 64.9 ± 0.8 kcal/mol   energy change 42.0 ± 0.8 kcal/mol

COC([N:2]1[CH2:1][CH:3]1S(C)(=O)=O)=[O:4] → CO/C(=[N:2]/[CH:1]=[CH:3]\S(C)(=O)=O)[OH:4] (rearrangement): broken C1–H5, N2–C3; formed O4–H5; Ea = 66.0 ± 2.1 kcal/mol   energy change -1.2 ± 0.8 kcal/mol

CO[C:1](N1CC1S(=O)([CH3:3])=[O:4])=[O:2] → CO[C:1]1([OH:2])N2CC2S(=O)(=[CH2:3])[O:4]1 (rearrangement): broken C3–H5; formed C1–O4, O2–H5; Ea = 66.8 ± 0.8 kcal/mol   energy change 56.3 ± 0.8 kcal/mol


c1cc([N:2]2[CH2:1][CH2:3]2)ccn1 → c1cc(/[N:2]=[CH:1]/[CH3:3])ccn1 (rearrangement): broken C1–H4, N2–C3; formed C3–H4; Ea = 55.2 ± 2.1 kcal/mol   energy change -19.2 ± 0.6 kcal/mol

c1cc([N:1]2C[CH2:2]2)[cH:3]cn1 → C1=CC2=[N:1]C[CH2:2][CH:3]2C=N1 ([1,3] shift of a group): broken N1–C2; formed C2–C3; Ea = 56.9 ± 2.1 kcal/mol   energy change -4.9 ± 0.6 kcal/mol

c1cc([N:2]2[CH2:1][CH2:3]2)[cH:4]cn1 → C1=C/C(=[N:2]/[CH:1]=[CH2:3])[CH2:4]C=N1 (rearrangement): broken C1–H5, N2–C3; formed C4–H5; Ea = 67.7 ± 0.7 kcal/mol   energy change 10.8 ± 0.6 kcal/mol

c1c[n:3]ccc1[N:1]1C[CH2:2]1 → C1=C[N:3]2C=CC1=[N:1]C[CH2:2]2 ([1,5] shift of a group): broken N1–C2; formed C2–N3; Ea = 97.2 ± 2.1 kcal/mol   energy change 61.0 ± 0.6 kcal/mol